Loss of carbon monoxide: 10 computed examples (electronic energies, gas phase; closed-shell steps only)

barrier in kJ/mol
- CC(C)(SN)SC=O → CC(C)(S)SN.[C-]#[O+]: 251 ± 2
- O=CC(=O)C(O)CO → O[C]C(O)CO.[C-]#[O+]: 274 ± 1
- CC(C)(O)OC(=O)C=O → CC(C)(O)O[C]O.[C-]#[O+]: 279 ± 2
- O=BCN=C=O → C=NB=O.[C-]#[O+]: 451 ± 9
- C#CC(F)C(=O)F → FC=C=CF.[C-]#[O+]: 297 ± 2
- C#CC(F)C(=O)F → C#CC(F)F.[C-]#[O+]: 369 ± 2
- CN1COC(=O)C1(C)O → CC(=O)N(C)CO.[C-]#[O+]: 228 ± 3
- O=C=C1CC=CN1 → C1=CN=CC1.[C-]#[O+]: 268 ± 2
- NC(F)=C=NC=O → N#CC(N)F.[C-]#[O+]: 118 ± 2
- O[C]C1=C(O)C1 → OC1=CC1.[C-]#[O+]: 208 ± 1